Calculated barriers for different R in [R]CC(=O)NCC ([1,3] hydrogen shift) (electronic energies, gas phase; lowest routes found; from a machine-learned potential, ±0.6 kcal/mol)

R = isopropenyl: C=C(C)CC(=O)NCC → C=C(C)C/C(O)=N\CC

barrier, kcal/mol
CCNC(C)=O → CC/N=C(\C)O: 45.4
C=C(C)CC(=O)NCC → C=C(C)C/C(O)=N\CC: 47.6
CCNC(=O)CP(=O)(O)O → CC/N=C(/O)CP(=O)(O)O: 48.0
CCNC(=O)CN=[N+]=[N-] → CC/N=C(/O)CN=[N+]=[N-]: 50.1
CCNC(=O)CC#N → CC/N=C(/O)CC#N: 50.3